Isomers by computed energy, kJ/mol (electronic energies, gas phase; best shapes found; ±2 kJ/mol)

C=C1CCN(O[SiH2]O)C=N1  0
C=C1CCN2O[SiH2]OC2N1  19
C=NC(=C)C/C=N/O[SiH2]O  66

CC1=NCC1(C)P  0
C=N/C(C)=C(/C)P  6
C[C@@]12CN[C@]1(C)P2  27
C=C1NCC1(C)P  27